Calculated reactions (gas phase, no zero-point energy; relative to separate molecules; closed-shell steps only)

Start: C=CN(CS)C(=O)SC
- C/C=[N+](\C[S-])C(=O)SC: barrier 34.4 ± 0.7 kcal/mol  ([1,5] hydrogen shift)
- C=CNC(=O)SC.C=S: barrier 50.5 ± 0.6 kcal/mol
- C=CN1CSC1(O)SC: barrier 51.1 ± 0.6 kcal/mol
- C=CN(C[S-])C(=O)[SH+]C: barrier 55.6 ± 0.6 kcal/mol  ([1,5] hydrogen shift)
- CSC(=O)N1CCSC1: barrier 64.3 ± 2.1 kcal/mol
- C#C.CS/C(O)=N\CS: barrier 77.6 ± 0.7 kcal/mol  (loss of acetylene)

* * *

Start: C=CCCC(C=O)CCO
- OCCC1=COCCCC1: barrier 53.0 ± 0.4 kcal/mol
- O=C1CCCCC1CCO: barrier 58.4 ± 0.4 kcal/mol
- C=CCCC(C=C)C=O.O: barrier 71.7 ± 0.4 kcal/mol  (loss of water)
- C=CCCC(C)C=O.C=O: barrier 95.8 ± 0.4 kcal/mol  (loss of formaldehyde)

* * *

Start: CCSC(C)(CC)CCl
- CCSC(Cl)(CC)CC: barrier 62.7 ± 0.6 kcal/mol
- C=C(CC)CCl.CCS: barrier 72.2 ± 0.7 kcal/mol
- CCSCC(C)(C)CCl: barrier 96.6 ± 0.6 kcal/mol

* * *

Start: CO[C@H](C)[C@H]([SiH3])OC
- CO[SiH2]CC(C)OC: barrier 57.2 ± 0.6 kcal/mol
- CO.CO/C(C)=C\[SiH3]: barrier 68.8 ± 0.6 kcal/mol  (loss of methanol)
- C=CC([SiH3])OC.CO: barrier 68.9 ± 0.6 kcal/mol  (loss of methanol)
- COC(OC)C(C)[SiH3]: barrier 82.8 ± 0.6 kcal/mol

* * *

Start: CCC(C=O)SC
- C=S.CC/C=C/O: barrier 47.0 ± 0.5 kcal/mol
- C=S.CC/C=C\O: barrier 47.1 ± 0.5 kcal/mol
- CCC=C=O.CS: barrier 71.5 ± 2.1 kcal/mol  (loss of methanethiol)
- CC[C-]1C(O)[S+]1C: barrier 72.1 ± 0.5 kcal/mol
- CC/C(=C\O)SC: barrier 72.2 ± 0.5 kcal/mol  ([1,3] hydrogen shift)
- CSC(C)CC=O: barrier 91.4 ± 0.6 kcal/mol
- CSCC(C)C=O: barrier 97.6 ± 0.6 kcal/mol

* * *

Start: CO[C@H](Cl)[C@](C)(F)C(C)C
- COC(Cl)C(C)=C(C)C.F: barrier 60.0 ± 0.7 kcal/mol  (loss of hydrogen fluoride)
- CO/C(Cl)=C(\C)C(C)C.F: barrier 66.3 ± 0.7 kcal/mol  (loss of hydrogen fluoride)
- COC[C@](C)(F)[C@@H](C)CCl: barrier 79.7 ± 0.7 kcal/mol

* * *

Start: CC(=C=C(O)O)CO
- C/C(=C/C(=O)O)CO: barrier 28.9 ± 0.3 kcal/mol  ([1,3] hydrogen shift)
- CC(C=O)C=C(O)O: barrier 37.2 ± 0.3 kcal/mol
- CC(=C=C=O)CO.O: barrier 48.6 ± 0.3 kcal/mol  (loss of water)
- CC1=C=C(O)OC1.O: barrier 61.6 ± 0.3 kcal/mol  (loss of water)
- C.O=C(O)C#CCO: barrier 67.3 ± 0.3 kcal/mol  (loss of methane)
- CC1=CC(O)(O)OC1: barrier 75.0 ± 0.3 kcal/mol
- CC1(O)CC1=C(O)O: barrier 79.9 ± 2.0 kcal/mol

* * *

Start: COCC(C)C.CP1CC1(O)Cl
- COC=C(C)C.CPC(C)(O)Cl: barrier 61.8 ± 2.2 kcal/mol